Calculated relative energies of isomers, kJ/mol (electronic energies, gas phase; best shapes found)

isomer,energy
CC(C)(C)/C(F)=N\SCl,0
CC(C)(C)/C(Cl)=N/SF,10 ± 9
CC(C)(C)C(F)(Cl)N=S,72 ± 9

---

isomer,energy
C/C=C(/C=O)CCC=O,0
C/C=C(\C=O)CCC=O,4 ± 2
C=C/C(=C/O)CCC=O,21 ± 2
C=CC1(C=O)CCCO1,32 ± 2
C=CCC(O)(C=C)C=O,62 ± 2
C=CC(=C=O)CCCO,63 ± 2
C=CC(=C=O)OCCC,130 ± 2

---

isomer,energy
NC1=CC(Br)C=CC1,0
N[C@H]1C=C[C@@H](Br)C=C1,33 ± 2
N[C@@H]1[C@H]2C=C(Br)C[C@@H]12,82 ± 2
N[C@@H]1[C@@H]2C=C(Br)C[C@H]12,88 ± 2
Br[C@@H]1C=C[C@@H]2N[C@@H]2C1,91 ± 2
C=CC(Br)/C=C\C=N,113 ± 2

---

isomer,energy
CC(=O)[C@H]1C=C[C@H](C(F)(F)F)C=C1,0
CC(O)=C1C=CC(C(F)(F)F)C=C1,3 ± 4
CC(=O)[C@@H]1[C@H]2C=C(C(F)(F)F)C[C@H]21,28 ± 4

---

isomer,energy
Clc1ccc([C@H]2C=C[C@H](Br)C=C2)cc1,0
Clc1ccc([C@@H]2[C@H]3C=C(Br)C[C@H]32)cc1,47 ± 4
ClC1=CC[C@]2(C=C1)[C@@H]1C=C(Br)C=C[C@@H]12,143 ± 4

---

isomer,energy
OCNC(S)=C=NCCl,0
OCNC#CN(S)CCl,88 ± 3
OCNC=C=[N+]([S-])CCl,102 ± 3

---

isomer,energy
C=C(C#[O+])/C(=[BH-]/C)C#N,0
C/[BH-]=C1\C#[N+]CC1=C=O,154 ± 9
C/B=C1\C#[N+]C\C1=C/[O-],219 ± 9

---

isomer,energy
C=C(COC)N(C)BC,0
C=C1C[O+](C)[BH-](C)N1C,20 ± 3
C=C1C(OC)[BH-](C)[NH+]1C,107 ± 3

---

isomer,energy
CC(=C=S)C(=O)Cl,0
C/C(Cl)=C1\SC1=O,71 ± 2
C=C=C(S)C(=O)Cl,73 ± 2
CC1=C(C(=O)Cl)S1,123 ± 2

---

isomer,energy
C=C1C[C@@H]2C[C@H]1C=C[C@@H]2COC,0
C=C(C)[C@H]1C=C[C@@H](COC)C=C1,44 ± 2
COC[C@H]1C=C[C@]2(C=C1)C[C@@H]2C,62 ± 2